Computed reactions, easiest found (gas phase, no zero-point energy; relative to separate molecules; from a machine-learned potential, ±0.6 kcal/mol)

N#CCBr.c1ccoc1

| product | barrier (kcal/mol) | reaction energy (kcal/mol) | kind |
|---|---|---|---|
| BrCC1=N[C@@H]2C=C[C@H]1O2 | 30.8 | 10.0 | [4+2] cycloaddition |
| BrC=C=NC1C=COC1 | 48.8 | 24.1 | addition |
| BrC=C=NC1CC=CO1 | 50.2 | 19.7 | addition |
| N#C[C@@H](Br)[C@@H]1C=CCO1 | 54.2 | -5.7 | addition |
| N#C[C@@H](Br)[C@H]1C=CCO1 | 56.3 | -4.6 | addition |
| N=C(CBr)C1[C]OC=C1 | 83.4 | 46.5 | addition |